Lowest calculated barriers found (electronic energies, gas phase; reactants and products apart)

reactant: C=C(N)NCF.CC12O[S+]1[C-]2C(Br)Br
product: C[C@H]1OS[C@@]1(C/C(N)=N/CF)C(Br)Br
reaction energy: -1.34 ± 0.04 eV
barrier: 1.44 ± 0.04 eV

reactant: C=C(N)NCF.CC12O[S+]1[C-]2C(Br)Br
product: Br.C=C(NCF)NS/C(=C/Br)C(C)=O
reaction energy: -0.92 ± 0.05 eV
barrier: 2.16 ± 0.04 eV

---

reactant: CN.O=C(Cl)COc1ccccc1
product: CNC(O)(Cl)COc1ccccc1
reaction energy: -0.52 ± 0.04 eV
barrier: 1.29 ± 0.04 eV

reactant: CN.O=C(Cl)COc1ccccc1
product: CNC1C=CC=C(OCC(=O)Cl)C1
reaction energy: 0.61 ± 0.04 eV
barrier: 2.78 ± 0.04 eV

---

reactant: NOC1(Cl)NCC1=O
product: Cl.NOC1=NCC1=O
reaction energy: 0.50 ± 0.02 eV
barrier: 0.89 ± 0.02 eV

reactant: NOC1(Cl)NCC1=O
product: N=C(ON)C(=O)CCl
reaction energy: -0.72 ± 0.02 eV
barrier: 2.74 ± 0.03 eV

reactant: NOC1(Cl)NCC1=O
product: NO[C@]1(Cl)N2C[C@@]21O
reaction energy: 1.33 ± 0.02 eV
barrier: 3.39 ± 0.02 eV

---

reactant: C#CCC(=O)Cl.C=CN(C)C
product: CC(C=C=CC(=O)Cl)N(C)C
reaction energy: -1.13 ± 0.03 eV
barrier: 0.90 ± 0.03 eV

reactant: C#CCC(=O)Cl.C=CN(C)C
product: C#C/C=C(\Cl)OCCN(C)C
reaction energy: 0.20 ± 0.03 eV
barrier: 2.05 ± 0.03 eV

---

reactant: CC(=O)Cl.[N-]=[N+]=N
product: CC(=O)N=[N+]=[N-].Cl
reaction energy: -0.28 ± 0.02 eV
barrier: 1.01 ± 0.02 eV

reactant: CC(=O)Cl.[N-]=[N+]=N
product: CC1(Cl)NN=NO1
reaction energy: 0.45 ± 0.02 eV
barrier: 1.13 ± 0.02 eV

reactant: CC(=O)Cl.[N-]=[N+]=N
product: CC(O)(Cl)N=[N+]=[N-]
reaction energy: -0.18 ± 0.02 eV
barrier: 1.32 ± 0.02 eV

reactant: CC(=O)Cl.[N-]=[N+]=N
product: CC1(Cl)NO1.N#N
reaction energy: -0.42 ± 0.02 eV
barrier: 1.74 ± 0.02 eV

reactant: CC(=O)Cl.[N-]=[N+]=N
product: CC1(Cl)N=NNO1
reaction energy: 1.11 ± 0.02 eV
barrier: 1.84 ± 0.02 eV

---

reactant: FC#CC(F)Cl.[SiH3]C1=CCO1
product: FC(Cl)=C=C(F)C1([SiH3])CCO1
reaction energy: -1.81 ± 0.03 eV
barrier: 1.06 ± 0.03 eV

reactant: FC#CC(F)Cl.[SiH3]C1=CCO1
product: F/C=C(\[C@H](F)Cl)[C@@]1([SiH3])C=CO1
reaction energy: -2.53 ± 0.03 eV
barrier: 1.54 ± 0.03 eV